Calculated relative energies of isomers, kcal/mol (electronic energies, gas phase; best shapes found; from a machine-learned potential, ±0.4 kcal/mol)

| isomer | energy |
|---|---|
| N/C=N/CCO | 0.0 |
| N=C(CN)CO | 1.2 |
| N=CC(N)CO | 3.6 |
| NC(N)/C=C/O | 5.5 |
| N[C@@H]1N[C@@H]1CO | 17.1 |
| N/C=[NH+]/[CH-]CO | 41.0 |